Addition, calculated reaction energy and barrier (electronic energies, gas phase; relative to separate molecules; closed-shell steps only; machine-learned potential, ±0.7 kcal/mol)

reaction energy, barrier in kcal/mol
C1=CCC=C1.CC(C)Br | C[C@H](Br)C[C@@H]1C=CCC1 | -18.9 | 59.5
BO.COc1ccc(C(C)Br)cc1 | COC1=C[C@H](BO)C([C@H](C)Br)=CC1 | -2.4 | 46.1
C=COC.CCCCBr | CCC[C@H](Br)[C@@H](C)OC | -22.9 | 86.8
C=C(N)F.N#CC1CCS1 | C=C(F)NC(=N)C1CCS1 | -13.7 | 56.2
C=CC=C.NC(=O)CCBr | C/C=C\CNC(=O)CCBr | -16.9 | 51.2
C#CC(C)Br.CBC | CB(C)/C=C/C(C)Br | -52.5 | 3.6
CC(Br)CC(=O)O.NO | CC(Br)CC(O)(O)ON | -3.1 | 40.2
BC.Fc1ccc(CCBr)cc1 | BCC1C=C(F)CC=C1CCBr | 10.3 | 58.5
BrCCc1ccco1.C#[N+][O-] | [CH]N(O)C(Br)Cc1ccco1 | 12.6 | 81.2
CC(Br)c1ccco1.c1ccoc1 | C/C(Br)=C1/OC=C[C@H]1[C@@H]1CC=CO1 | 8.6 | 52.2